Ring closure (ring of 5), calculated reaction energy and barrier (electronic energies, gas phase; closed-shell steps only)

reaction energy, barrier in kcal/mol
C=C(C)/C(N=S)=C(/Cl)N=O → CC1=C(/C(Cl)=N/[O-])N=[S+]C1: -14.3 ± 2.1, 9.2 ± 2.1
CC#CC(Br)C[O-] → CC1=[C-]C(Br)CO1: -6.8 ± 0.5, 12.5 ± 0.5
C#CCC(Br)C[O-] → [CH-]=C1CC(Br)CO1: +9.0 ± 0.5, 14.0 ± 0.5
C#CC(Br)C[O-] → BrC1[C-]=COC1: -5.2 ± 0.4, 15.2 ± 0.4
C=C(C)/C(N=S)=C(/Cl)N=O → CC1=C(N=S)C(Cl)=[N+]([O-])C1: -17.1 ± 2.1, 16.9 ± 2.1
C=CC(Br)C[O-] → BrC1[CH-]COC1: +20.4 ± 0.4, 22.0 ± 0.4
CC(=C=C=NN)C=N → CC1=C=C([N-]N)[NH+]=C1: +1.7 ± 2.1, 23.1 ± 0.6
C=COC(Br)=C=C(Cl)Cl → ClC(Cl)=C1CC=[O+][C-]1Br: +4.9 ± 2.1, 28.1 ± 0.6
C=C(N)N=C=C=C1CC1 → NC1=N[C]C(=C2CC2)C1: +5.6 ± 0.7, 37.2 ± 0.7
CC(=O)/C=C(\[O-])CC#N → CC(=O)C1N=[C-]CC1=O: +57.8 ± 0.8, 60.8 ± 0.7